Substituent effects on [R]CC([O-])(CC(C)=O)OC ([1,3] hydrogen shift), calculated (gas phase, electronic energies; lowest routes found; from a machine-learned potential)

R = allyl: C=CCCC([O-])(CC(C)=O)OC → C=CC[CH-]C(O)(CC(C)=O)OC

R,barrier / kJ/mol,reaction energy / kJ/mol
methoxycarbonyl,144 ± 2,-7 ± 2
cyano,149 ± 3,63 ± 3
difluoromethyl,182 ± 4,112 ± 4
H,202 ± 2,152 ± 2
methoxymethyl,203 ± 2,129 ± 2
allyl,212 ± 2,161 ± 2